Computed activation energies (electronic energies, gas phase; ±3 kJ/mol)

{"reactant": "CS(=O)COC(=O)OCCl", "reactions_kj_mol": [{"product": "C[S+](O)[CH-]OC(=O)OCCl", "barrier": 204, "type": "[1,3] hydrogen shift"}, {"product": "[CH2-][S+](O)COC(=O)OCCl", "barrier": 216, "type": "[1,3] hydrogen shift"}, {"product": "[CH2-][S+]1COC(O)(OCCl)O1", "barrier": 224}, {"product": "C=O.CS(=O)COC(=O)Cl", "barrier": 244, "type": "loss of formaldehyde"}, {"product": "C[S+]1[CH-]OC(O)(OCCl)O1", "barrier": 249}, {"product": "CCS(=O)OC(=O)OCCl", "barrier": 288}]}